Computed reactions, easiest found (electronic energies, gas phase; relative to the pair in contact; products in contact; closed-shell steps only; from a machine-learned potential)

# CO.N#CC/C=C(\[O-])N=[N+]=[N-]
* COCCC#N.[C-]#[O+].[N-]=[N+]=[N-], Ea = 66.0 ± 0.8 kcal/mol, reaction energy +6.5 ± 0.8 kcal/mol

---

# C=C(C)C=O.C=[N+]([O-])[O-]
* C/C(=C/[O-])CC[N+](=O)[O-], Ea = 7.7 ± 0.7 kcal/mol, reaction energy -16.0 ± 0.7 kcal/mol
* C=[N+]([O-])OC/C(C)=C\[O-], Ea = 12.7 ± 0.7 kcal/mol, reaction energy +5.7 ± 0.6 kcal/mol
* C[N+](=O)[O-].[CH-]=C(C)C=O, Ea = 33.8 ± 0.6 kcal/mol, reaction energy +33.2 ± 0.6 kcal/mol
* C=C=C[O-].CC[N+](=O)[O-], Ea = 64.1 ± 0.6 kcal/mol, reaction energy +17.3 ± 0.6 kcal/mol

---

# C=[N+]([O-])[O-].CC(=O)C1CO1
* CC(=O)C(C[O-])C[N+](=O)[O-], Ea = 16.3 ± 0.8 kcal/mol, reaction energy -22.9 ± 0.7 kcal/mol
* C=[N+]([O-])OCC([O-])C(C)=O, Ea = 17.7 ± 0.7 kcal/mol, reaction energy -0.4 ± 0.7 kcal/mol
* C/C([O-])=C/COC[N+](=O)[O-], Ea = 38.6 ± 0.7 kcal/mol, reaction energy -22.3 ± 0.7 kcal/mol
* C=[N+]([O-])OCO/C=C(\C)[O-], Ea = 49.7 ± 0.7 kcal/mol, reaction energy +15.0 ± 0.7 kcal/mol
* C=C([O-])C(C)=O.C=[N+]([O-])O, Ea = 54.1 ± 0.7 kcal/mol, reaction energy -8.4 ± 0.7 kcal/mol

---

# CC(C)=[N+](C)C.N
* CC(C[NH3+])N(C)C, Ea = 54.0 ± 0.6 kcal/mol, reaction energy +8.5 ± 0.5 kcal/mol
* C/C(=C\[NH3+])N(C)C.[H][H], Ea = 119.1 ± 2.1 kcal/mol, reaction energy +45.0 ± 0.5 kcal/mol

---

# C=C[O-].O=S(=O)(Cl)CF
* C=CO.O=S([O-])(Cl)=CF, Ea = 4.7 ± 0.6 kcal/mol, reaction energy +2.3 ± 0.6 kcal/mol
* CC=O.O=S([O-])(Cl)=CF, Ea = 12.5 ± 0.6 kcal/mol, reaction energy -9.8 ± 0.7 kcal/mol
* C=COS(=O)(=O)CF.[Cl-], Ea = 16.9 ± 0.6 kcal/mol, reaction energy -32.2 ± 0.6 kcal/mol

---

# C=C[O-].CS(=O)(=O)Cl
* C=CO.C=S(=O)([O-])Cl, Ea = 1.9 ± 0.6 kcal/mol, reaction energy -4.5 ± 0.6 kcal/mol
* C=COS(C)(=O)=O.[Cl-], Ea = 6.8 ± 0.6 kcal/mol, reaction energy -23.4 ± 0.6 kcal/mol
* C=S(=O)([O-])Cl.CC=O, Ea = 10.6 ± 0.6 kcal/mol, reaction energy -10.7 ± 0.6 kcal/mol

---

# C=C[O-].CC(=O)CCS(=O)(=O)Cl
* C=CO.CC(=O)CC=S(=O)([O-])Cl, Ea = 7.3 ± 0.8 kcal/mol, reaction energy -2.8 ± 0.8 kcal/mol
* C/C([O-])=C/CS(=O)(=O)Cl.C=CO, Ea = 10.7 ± 0.8 kcal/mol, reaction energy +1.5 ± 0.9 kcal/mol
* C=COCCC(C)=O.O=S([O-])Cl, Ea = 16.9 ± 0.8 kcal/mol, reaction energy -30.1 ± 0.8 kcal/mol
* CC(=O)CCS(=O)[O-].O/C=C\Cl, Ea = 65.7 ± 0.8 kcal/mol, reaction energy +3.1 ± 0.8 kcal/mol
* C=COCC(C)=O.C=S(=O)([O-])Cl, Ea = 75.8 ± 0.8 kcal/mol, reaction energy +17.7 ± 0.8 kcal/mol

---

# C=C[O-].O=S(=O)(Cl)Cc1ccc(F)cc1
* C=CO.O=S([O-])(Cl)=Cc1ccc(F)cc1, Ea = 1.2 ± 1.1 kcal/mol, reaction energy -10.6 ± 1.1 kcal/mol